Lowest calculated barriers found (gas phase, electronic energies; relative to separate molecules; machine-learned potential)

From FCc1ccco1.Oc1ccccc1

| product | barrier (kcal/mol) | reaction energy (kcal/mol) | kind |
|---|---|---|---|
| O=C1C=CC=C[C@@H]1[C@H]1C=CO[C@@H]1CF | 38.9 ± 1.0 | 11.9 ± 1.0 | addition |
| O=C1C=CC=C[C@@H]1[C@@H]1C=C(CF)OC1 | 39.4 ± 1.0 | 11.9 ± 1.0 | addition |
| O[C@]12C=C[C@H](C=C1)[C@@H]1C=C(CF)O[C@@H]12 | 41.1 ± 1.0 | 16.0 ± 1.0 | [4+2] cycloaddition |
| O[C@@]1([C@@H]2C=CO/C2=C/F)C=CC=CC1 | 59.7 ± 2.2 | 30.1 ± 1.0 | addition |
| OC1=CC=C[C@@H]([C@H]2C=CO/C2=C/F)C1 | 59.8 ± 1.1 | 26.5 ± 1.0 | addition |
| OC1(c2ccc(CF)o2)C=CCC=C1 | 62.2 ± 1.0 | 12.5 ± 1.0 | addition |
| OC1=CCC=CC1c1ccoc1CF | 67.0 ± 1.0 | 8.4 ± 1.0 | addition |


From CC#CCF.Oc1ccccc1

| product | barrier (kcal/mol) | reaction energy (kcal/mol) | kind |
|---|---|---|---|
| C/C(=C\CF)C1C=CC=CC1=O | 34.7 ± 0.8 | -16.6 ± 0.9 | addition |
| C/C=C(\CF)C1C=CC=CC1=O | 35.3 ± 0.8 | -16.9 ± 0.8 | addition |
| CC1=C(CF)[C@@H]2C=C[C@H]1C(O)=C2 | 38.1 ± 0.9 | -6.1 ± 0.8 | [4+2] cycloaddition |
| C=C=C(CF)C1(O)C=CC=CC1 | 55.6 ± 0.9 | 12.0 ± 0.8 | addition |
| OC1(CC#CCF)C=CCC=C1 | 69.9 ± 0.9 | 13.6 ± 0.8 | addition |
| C/C(=C/CF)C1C=CC=CC1=O | 73.5 ± 1.0 | -16.7 ± 0.8 | addition |


From C#CCF.Oc1ccccc1

| product | barrier (kcal/mol) | reaction energy (kcal/mol) | kind |
|---|---|---|---|
| C=C(CF)C1C=CC=CC1=O | 32.5 ± 0.8 | -21.2 ± 0.8 | addition |
| O=C1C=CC=CC1/C=C/CF | 34.3 ± 0.8 | -19.6 ± 0.8 | addition |
| O[C@]12C=C[C@H](C=C1)C=C2CF | 34.7 ± 0.8 | -7.3 ± 0.8 | [4+2] cycloaddition |
| OC1=C[C@@H]2C=C[C@H]1C(CF)=C2 | 36.7 ± 0.8 | -8.0 ± 0.8 | [4+2] cycloaddition |
| OC1=CC=CC(C=C=CF)C1 | 48.3 ± 0.8 | 7.7 ± 0.8 | addition |
| OC1=CCC=CC1C#CCF | 58.6 ± 0.8 | 8.3 ± 0.8 | addition |
| O[C@H]1C=C[C@H](C#CCF)C=C1 | 59.0 ± 0.8 | 13.0 ± 0.8 | addition |
| OC1(C#CCF)C=CCC=C1 | 59.5 ± 0.8 | 13.2 ± 0.8 | addition |